Calculated relative energies of isomers, kcal/mol (gas phase, no zero-point energy; best shapes found)

| isomer | energy |
|---|---|
| N/C=C/C=C\O | 0.0 |
| NC/C=C\C=O | 0.4 ± 0.4 |
| N[C@H]1C[C@@H]1C=O | 2.5 ± 0.4 |
| N[C@H]1C=C[C@H]1O | 14.9 ± 0.4 |
| [NH2+]=C/C=C\C[O-] | 43.3 ± 0.4 |

| isomer | energy |
|---|---|
| SC1=CCCC1 | 0.0 |
| C=C/C=C(\C)S | 13.4 ± 0.4 |
| CC(=S)C1CC1 | 16.4 ± 0.4 |
| C=C1SC1CC | 20.6 ± 0.4 |
| C=C(S)C1CC1 | 23.7 ± 0.4 |
| C=C=CCCS | 31.2 ± 0.4 |
| CC(S)=C1CC1 | 31.8 ± 0.4 |
| C=C1[CH-]CC[SH+]1 | 73.9 ± 0.4 |

| isomer | energy |
|---|---|
| CCN1CCC(=O)OC1 | 0.0 |
| O=C1CCN(CO)CC1 | 3.1 ± 0.6 |
| OC12CCN(CC1)CO2 | 4.8 ± 0.6 |
| OCN1CC=C(O)CC1 | 14.1 ± 0.6 |
| OCC12CCN(CO1)C2 | 15.5 ± 0.6 |
| OC12C[CH-][NH+](CC1)CO2 | 68.0 ± 0.6 |

| isomer | energy |
|---|---|
| O=C(CCCl)C1CC1 | 0.0 |
| C=C/C=C(/O)CCCl | 4.2 ± 0.6 |
| O/C(=C\CCl)C1CC1 | 13.1 ± 0.6 |

| isomer | energy |
|---|---|
| FC(=S)[C@H]1C[C@H]2CP2C1 | 0.0 |
| CP1CC1/C=C\C(F)=S | 12.8 ± 0.7 |
| CP1CC1CC(F)=C=S | 33.3 ± 0.7 |
| CPC/C=C\C1=C(F)S1 | 58.1 ± 0.7 |
| CP1CC1CC1=C(F)S1 | 59.5 ± 0.7 |

| isomer | energy |
|---|---|
| CSC1=C(F)/C(=C/O)OC1Cl | 0.0 |
| CS/C(Cl)=C\C(F)=C(/O)C=O | 1.6 ± 0.8 |
| CS[C@]1(Cl)[C@@H]2O/C(=C\O)[C@@]21F | 47.5 ± 0.8 |

| isomer | energy |
|---|---|
| FC(F)(F)OC1C=CCC1 | 0.0 |
| C=C(C)/C=C/OC(F)(F)F | 13.8 ± 0.7 |
| C/C=C/C=C/OC(F)(F)F | 14.2 ± 0.7 |
| C=C/C=C\COC(F)(F)F | 17.6 ± 0.7 |
| C=CC/C=C/OC(F)(F)F | 20.8 ± 0.7 |
| FC(F)(F)O/C=C/C1CC1 | 25.5 ± 0.7 |

| isomer | energy |
|---|---|
| C=C/C=C(\CBr)C(F)(F)F | 0.0 |
| FC(F)(F)/C(=C\Br)C1CC1 | 14.1 ± 0.7 |
| FC(F)=C(C(F)Br)C1CC1 | 27.2 ± 0.7 |
| FCC[C@H]1C(=C(F)F)[C@H]1Br | 38.8 ± 0.7 |

| isomer | energy |
|---|---|
| O=C(O)/C=C(\B(O)O)C1CC1 | 0.0 |
| OB1OC(O)(O)C=C1C1CC1 | 12.8 ± 0.8 |
| O=C(O)CC1(C2CC2)OB1O | 33.7 ± 0.8 |

| isomer | energy |
|---|---|
| C=C(C(C)=O)C1CC1 | 0.0 |
| C/C(=C\C=O)C1CC1 | 2.9 ± 0.3 |
| C=C(CC=O)C1CC1 | 7.6 ± 0.3 |
| C=C(C1CC1)C1CO1 | 29.4 ± 0.3 |
| C=[O+][CH-]C(=C)C1CC1 | 68.1 ± 0.3 |